Calculated reactions (gas phase, electronic energies; products apart; machine-learned potential, ±0.7 kcal/mol)

CC1=C([NH2:1])[NH:2]CCC1C → CC1=C([NH-:1])[NH2+:2]CCC1C ([1,3] hydrogen shift): broken N1-H3; formed N2-H3; barrier 53 kcal/mol, ΔE 40 kcal/mol

CC1=C([NH2:1])[NH:2]CCC1C → CC1=C([NH3+:1])[N-:2]CCC1C ([1,3] hydrogen shift): broken N2-H3; formed N1-H3; barrier 55 kcal/mol, ΔE 47 kcal/mol

CC1=C(N)[NH:1][CH2:2][CH2:3][CH:4]1C → C/C(C(N)=[NH:1])=[CH:4]\C.[CH2:2]=[CH2:3] (retro-[4+2] cycloaddition): broken N1-C2, C3-C4; barrier 59 kcal/mol, ΔE 30 kcal/mol

CC1=C(N)[NH:1]CC[CH:2]1[CH3:3] → CC1=[CH:2]CC[N:1]=C1N.[CH4:3] (loss of methane): broken N1-H4, C2-C3; formed C3-H4; barrier 77 kcal/mol, ΔE 9 kcal/mol

CC1=C(N)[NH:1][CH2:2][CH2:3]C1C → C/C(=C(\N)[N:1]=[CH2:2])C(C)[CH3:3] (rearrangement): broken N1-H4, C2-C3; formed C3-H4; barrier 105 kcal/mol, ΔE 21 kcal/mol

---

BO[C@H](C#N)C[C@H:1]([OH:2])[NH:3]CC → BOC(C#N)C[CH:1]=[O:2].CC[NH2:3] (fragmentation): broken C1-N3, O2-H4; formed N3-H4; barrier 37 kcal/mol, ΔE 18 kcal/mol

BO[C@H](C#N)C[C@H:1]([OH:2])[NH:3]CC → BOC(C#N)C/[CH:1]=[N:3]\CC.[OH2:2] (loss of water): broken C1-O2, N3-H4; formed O2-H4; barrier 54 kcal/mol, ΔE 15 kcal/mol

CC[NH:4][C@@H:3](O)[CH2:2][C@@H](C#N)O[BH2:1] → CC[NH2+:4][BH2-:1]OC(C#N)/[CH:2]=[CH:3]/O (rearrangement): broken C2-H5, C3-N4; formed B1-N4, N4-H5; barrier 72 kcal/mol, ΔE 1 kcal/mol